Isomers, calculated energies in kJ/mol (gas phase, electronic energies; best shapes found; ±2 kJ/mol)

O=C=C(CS)C(=O)Cl < O=C=C=C(Cl)OCS < O=C(Cl)C#COCS
0, 151, 199